Isomers by computed energy, kcal/mol (gas phase, electronic energies; best shapes found)

CC(C)(C)CC(=O)COC(F)(F)F  0.0
CC(C)(C)C/C(O)=C/OC(F)(F)F  7.9 ± 0.9
CCC(C)(C)/C(O)=C/OC(F)(F)F  9.1 ± 0.9

---

CC1=CCC(C)O1  0.0
CC1=CCCCO1  0.0
C=CCCC(C)=O  3.3 ± 0.3
C=CC/C=C(/C)O  12.7 ± 0.3

---

C/C(O)=C\C(N)=O  0.0
C/C(O)=C\C(=N)O  12.4 ± 0.5
CC1(O)C=C(N)O1  33.2 ± 0.5
CC(O)=C=C(N)O  39.6 ± 0.5

---

CC(=O)CC/C(O)=C/C(N)=O  0.0
CC(=O)CC/C(O)=C/C(=N)O  17.1 ± 0.8
CC(=O)C/C=C(O)/C=C(/N)O  23.8 ± 0.8